Computed reactions and their energies (gas phase, electronic energies; products apart; closed-shell steps only; from a machine-learned potential, ±3 kJ/mol)

reactant: C[C@H](C#N)C[C@@H](C)N
product: C/C=C/C(C)C#N.N
reaction energy: 66 kJ/mol

reactant: C[C@H](C#N)C[C@@H](C)N
product: C[C@@H]1[C]N[C@](C)(N)C1
reaction energy: 141 kJ/mol

reactant: C[C@H](C#N)C[C@@H](C)N
product: C/C=C/C(C)N.[C-]#[NH+]
reaction energy: 191 kJ/mol

reactant: C[C@H](C#N)C[C@@H](C)N
product: C[C@H]1C[C@@](C)(N)C1=N
reaction energy: 75 kJ/mol

reactant: C[C@H](C#N)C[C@@H](C)N
product: C[C@@H]1C(=N)[C@H]1[C@@H](C)N
reaction energy: 159 kJ/mol

---

reactant: CC(C)C(C)NC=C=N
product: CC(C)C(C)/N=C/C=N
reaction energy: -82 kJ/mol

reactant: CC(C)C(C)NC=C=N
product: CC=C(C)C.N=CC=N
reaction energy: 12 kJ/mol

reactant: CC(C)C(C)NC=C=N
product: C=CC(C)C.N=CC=N
reaction energy: 25 kJ/mol

reactant: CC(C)C(C)NC=C=N
product: C.CC(C)/C=N/C=C=N
reaction energy: 41 kJ/mol

---

reactant: COC1=C(Cl)C(C)C1
product: C=C(OC)/C(Cl)=C/C
reaction energy: -29 kJ/mol

reactant: COC1=C(Cl)C(C)C1
product: C[C@@H]1CC(=O)[C@]1(C)Cl
reaction energy: -102 kJ/mol

reactant: COC1=C(Cl)C(C)C1
product: COC1=C(C(C)Cl)C1
reaction energy: 120 kJ/mol

---

reactant: C=C(O)CC1CC=C1Cl
product: C=C/C(Cl)=C/CC(=C)O
reaction energy: -36 kJ/mol

reactant: C=C(O)CC1CC=C1Cl
product: O=C1C[C@@H]2CC[C@]2(Cl)C1
reaction energy: -131 kJ/mol

reactant: C=C(O)CC1CC=C1Cl
product: C=C1C[C@@H]2CC[C@]2(Cl)O1
reaction energy: -67 kJ/mol

reactant: C=C(O)CC1CC=C1Cl
product: C[C@@]1(O)C[C@H]2C=C[C@]21Cl
reaction energy: 27 kJ/mol

reactant: C=C(O)CC1CC=C1Cl
product: CC(=O)CC1CC=C1Cl
reaction energy: -48 kJ/mol